Calculated reactions, lowest barriers found (electronic energies, gas phase; products apart; from a machine-learned potential)

**CC(=O)O/C=C/P**
* CC(=O)OC1CP1, Ea = 51.8 ± 2.1 kcal/mol, reaction energy 0.2 ± 0.5 kcal/mol
* C#CP.CC(=O)O, Ea = 55.0 ± 0.5 kcal/mol, reaction energy 25.6 ± 0.5 kcal/mol  (loss of acetic acid)
* CC(=O)C(P)C=O, Ea = 56.3 ± 0.5 kcal/mol, reaction energy 1.3 ± 0.5 kcal/mol  ([1,3] shift of a group)
* C=C=O.O/C=C/P, Ea = 73.9 ± 0.5 kcal/mol, reaction energy 35.5 ± 0.5 kcal/mol  (loss of ketene)
* C=C(O)O/C=C/P, Ea = 78.6 ± 0.5 kcal/mol, reaction energy 29.2 ± 0.5 kcal/mol  ([1,3] hydrogen shift)